[1,3] hydrogen shift, calculated (electronic energies, gas phase; closed-shell steps only; from a machine-learned potential)

(reaction energy; kcal/mol)
CS(=O)CC(=O)/N=C/F | [CH2-][S+](O)CC(=O)/N=C/F | +28.1 ± 0.6
O=CCC(O)(S)CO | O/C=C/C(O)(S)CO | +12.2 ± 0.6
CC(C)c1cccc(O)c1 | CC(C)C1=CC=CC(=O)C1 | +17.5 ± 0.4
C=NC(=O)CS(C)=O | C=N/C([O-])=C\[S+](C)O | +14.1 ± 0.6
C[SiH2]C(CO)N=O | C[SiH2]/C(CO)=N\O | -15.8 ± 0.5
CC(C)(C)/C=N/C(=O)CS(C)(=O)=O | CC(C)(C)/C=N/C(=O)C=S(C)(=O)O | +37.0 ± 0.9
N/C=N\C(=O)CC1CC1 | [NH2+]=CN/C([O-])=C\C1CC1 | +26.7 ± 0.6
O=C1CN=C(Br)C1 | OC1=CN=C(Br)C1 | +10.6 ± 0.5
CS(=O)c1ccc(F)cc1 | [CH2-][S+](O)c1ccc(F)cc1 | +29.0 ± 0.7
C[C@H](N)[C@@H](N)C(N)=O | CC(N)/C(N)=C(\N)O | +22.9 ± 0.6